Easiest calculated reactions found for C=C/C=C/c1ccncc1, by partner (gas phase, no zero-point energy; relative to separate molecules; machine-learned potential, ±0.9 kcal/mol)

barrier and reaction energy in kcal/mol
ozone → C(=C\C1COOO1)/c1ccncc1   4   -51
phosphaethene → C1=CC(c2ccncc2)PCC1   9   -43
1,3-butadiene → C=C[C@H]1CCC=C[C@H]1c1ccncc1   20   -36
hydrogen chloride → C/C=C\C(Cl)c1ccncc1   28   -11
hydrogen cyanide → C1=CC(c2ccncc2)C=NC1   28   -19
vinyl alcohol → CC(/C=C/c1ccncc1)CC=O   29   -29
methanethiol → CSC/C=C\Cc1ccncc1   35   -16
hydrazine → C/C=C\C(NN)c1ccncc1   36   -13
acetic acid → C=CC(Cc1ccncc1)OC(C)=O   37   -9
pyrrole → C=C[C@H]1C=C2C=CN=C[C@H]2[C@@H]2NC=C[C@H]12   43   14